Easiest reactions found, calculated (gas phase, no zero-point energy; products apart)

reaction, barrier, reaction energy (kcal/mol)
C=C1C(=O)COC1Br>>O=C1CO[C@H]2C[C@@]12Br,46.8 ± 0.6,+14.2 ± 0.6
C=C1C(=O)COC1Br>>C=C=COCC(=O)Br,52.3 ± 0.6,+29.9 ± 0.6
C=C1C(=O)COC1Br>>C=C1C(O)=COC1Br,80.5 ± 0.6,+10.6 ± 0.6
CC/C(=N\S)OC>>CCC(=O)N(C)S,53.3 ± 0.5,-14.2 ± 0.5
CC/C(=N\S)OC>>C.C=C(N=S)OC,79.2 ± 0.5,+46.8 ± 2.1
CC/C(=N\S)OC>>CC.C[O+]=C=N[S-],81.0 ± 0.5,+49.3 ± 0.5